Loss of ethane: 6 computed examples (electronic energies, gas phase; products apart; closed-shell steps only; from a machine-learned potential, ±0.03 eV)

(reaction energy; eV)
CC/C(O)=C(/CC)ON → CC.CCC(=C=O)ON: 1.08
CCC/N=C(\C)N(C)C → C=NC(=C)N(C)C.CC: 1.31
CCC(NOC)(PN)N(C)O → CC.CO/N=C(/PN)N(C)O: 0.32
CCB1CCCCC1 → C1CB2CC2C1.CC: 2.51
CCC(C)(N)CP → CC.CC(=N)CP: 0.64
C=C=CC(O)(F)CC → C=C=CC(=O)F.CC: 0.19